Loss of formaldehyde, calculated barrier and reaction energy (gas phase, electronic energies; products apart; closed-shell steps only; ±0.6 kcal/mol)

(barrier, reaction energy; kcal/mol)
NC=C=C(O)SCO → C=O.N/C=C/C(O)=S: 18.6, -18.2
BCOC(CN)C(=C)C → BC/C(C)=C\CN.C=O: 42.9, 12.4
CN(CO)CC(=O)S → C=O.CNCC(=O)S: 44.1, 19.4
C=C(CCl)C(OC)[SiH2]C → C=O.C[SiH2]/C=C(/C)CCl: 47.4, 5.4
C=C(CCl)C(OC)[SiH2]C → C=O.C[SiH2]/C=C(\C)CCl: 47.7, 5.6
CC(S)N(C=O)CO → C=O.CC(S)NC=O: 60.2, 19.1